N#CC(F)F with 11 partners: lowest calculated barriers found (gas phase, electronic energies; relative to separate molecules; ±2 kJ/mol)

| partner | products | barrier (kJ/mol) | reaction energy (kJ/mol) |
|---|---|---|---|
| nitrone | CN1CN=C(C(F)F)O1 | 37 | -119 |
| acetic acid | CC(=O)OC(=N)C(F)F | 83 | -35 |
| hydroxyborane | OB/N=C/C(F)F | 85 | -159 |
| furan | FC(F)C1=N[C@H]2C=C[C@@H]1O2 | 112 | +27 |
| pyridine | FC(F)C1=N[C@H]2C=C[C@@H]1C=N2 | 137 | +28 |
| dimethylamine | CN(C)C(=N)C(F)F | 150 | -95 |
| boron trifluoride | FB(F)/N=C(\F)C(F)F | 152 | +38 |
| hydrogen bromide | N=C(Br)C(F)F | 162 | -48 |
| phosphine | N=C(P)C(F)F | 206 | -62 |
| silane | FC(F)/C=N/[SiH3] | 207 | -113 |
| hydrogen fluoride | N=C(F)C(F)F | 207 | -37 |